Loss of hydrogen bromide: 12 computed examples (electronic energies, gas phase; products apart; closed-shell steps only; machine-learned potential)

barrier, reaction energy in kcal/mol
COCC(C)(O)Br | Br.COCC(C)=O | 31.4 ± 0.6 | 12.6 ± 0.6
CCC(Br)(CN=S)C(C)C | Br.CCC(CN=S)=C(C)C | 56.4 ± 2.1 | 19.0 ± 2.1
C/C=N/C(O)(Br)CC(C)=O | Br.C/C=N/C(=O)CC(C)=O | 26.1 ± 0.7 | 8.3 ± 0.7
CN1C[C@@H](F)O[C@@]1(C)Br | Br.C=C1OC(F)CN1C | 21.0 ± 0.6 | 22.4 ± 0.7
C#CC1=C=CCC(Br)O1 | Br.C#CC1=C=CC=CO1 | 46.3 ± 0.7 | 13.0 ± 0.6
CC[C@@H](C)[C@H](C)Br | Br.C/C=C(\C)CC | 50.7 ± 0.5 | 20.4 ± 0.5
CC(S)C#CC(=S)Br | Br.CC(S)=C=C=C=S | 41.4 ± 0.6 | 19.7 ± 0.6
CCC(Br)(CN=S)C(C)C | Br.CC/C(=C/N=S)C(C)C | 43.5 ± 2.1 | 11.7 ± 2.1
COC[C@@H](Br)[C@@H](C)N | Br.COC/C=C(\C)N | 54.8 ± 0.6 | 17.0 ± 0.6
C/C(O)=C(\Br)CC(C)C | Br.CC(O)=C=CC(C)C | 71.5 ± 0.6 | 33.0 ± 0.7
CC(F)/C(O)=C(/O)Br | Br.CC(F)C(O)=C=O | 58.8 ± 0.6 | 20.8 ± 0.6
CNC(O)(Br)CP | Br.CN/C(O)=C/P | 64.4 ± 0.5 | 16.3 ± 0.6